Loss of formaldehyde, calculated barrier and reaction energy (electronic energies, gas phase; products apart, ions in contact; closed-shell steps only)

(barrier, reaction energy; kJ/mol)
- BC#COCOC=O → BC(=C=O)C=O.C=O: 115 ± 3, -61 ± 2
- O=C1CN=C(CCO)C1=O → C=C1NCC(=O)C1=O.C=O: 156 ± 3, +113 ± 3
- COC/[N+](C)=C\C(C)C → C=O.C=[N+](C)CC(C)C: 190 ± 3, +30 ± 3
- CCC=C=C(CO)CS → C=O.CCCC#CCS: 196 ± 3, +92 ± 3
- C=COC(=C=NC)CO → C=COC#CNC.C=O: 202 ± 3, +164 ± 3
- CCC(C)(NCNC)OCO → C=O.CCC(C)(O)NCNC: 203 ± 3, +70 ± 3
- C=C=C(OC)C(Cl)CC → C=O.CC#CC(Cl)CC: 219 ± 3, +45 ± 3
- CC[SiH2]/C(COC)=N/C → C=C(NC)[SiH2]CC.C=O: 229 ± 3, +28 ± 3
- C=COC(=C=NC)CO → C=COC=C=NC.C=O: 285 ± 3, +89 ± 3
- COCC(=O)C#CCO → C#CC(=O)COC.C=O: 357 ± 2, +87 ± 2
- C=NC(=O)C(=O)/C(=N/C)OC → C=NC(=O)C(=O)/C=N/C.C=O: 358 ± 3, +78 ± 3
- OCCPS → C=O.CPS: 391 ± 2, +73 ± 1
- C=C(CO)CO → C=CCO.C=O: 394 ± 1, +89 ± 1
- C=C=CSCC(C)(N)CO → C=C=CSCC(C)N.C=O: 395 ± 3, +89 ± 3
- O=C1CN=C(CCO)C1=O → C=O.CC1=NCC(=O)C1=O: 401 ± 3, +83 ± 3